Easiest reactions found, calculated (electronic energies, gas phase; products apart; from a machine-learned potential)

**CSSC1CCCO1**

| product | barrier (kcal/mol) | reaction energy (kcal/mol) | kind |
|---|---|---|---|
| C1=COCC1.CSS | 52.1 ± 0.6 | +24.9 ± 0.6 |  |
| CSC1CCCOS1 | 63.9 ± 0.6 | +12.2 ± 0.6 |  |
| CSOCCCC=S | 72.7 ± 2.1 | +32.2 ± 0.6 |  |
| C=S.SC1CCCO1 | 73.3 ± 0.6 | +32.9 ± 0.6 |  |
| C=CCC(O)SSC | 85.5 ± 0.6 | +9.7 ± 0.6 |  |
| CSS/C=C\CCO | 85.8 ± 0.6 | +10.4 ± 0.6 |  |